Isomers, calculated energies in kcal/mol (gas phase, no zero-point energy; best shapes found; machine-learned potential)

isomer,energy
CC#C/N=C/CN,0.0
C=C=C=NCCN,9.5 ± 0.5
C=C[C]/N=C\CN,15.1 ± 0.5

isomer,energy
C[Si@H]1O[C@](C)(N)C(=S)P1,0.0
CC1=C(SN)P[SiH](C)O1,4.9 ± 0.6
C[Si@H]1O[C@](C)(SN)C=P1,5.5 ± 0.6
CC(=O)C(=S)P[SiH](C)N,8.5 ± 0.6
CC1=C([SH+]N)[P-][SiH](C)O1,50.5 ± 0.7
CC1=C(SN)[P-][SiH](C)[OH+]1,54.9 ± 0.6

isomer,energy
OCN1NC=NO1,0.0
ON1CN=NCO1,14.8 ± 0.5
C1ON2CNN1O2,29.1 ± 0.5
[O-]N1C[NH+]=NCO1,43.0 ± 2.1

isomer,energy
CNC(=N)/C=C/N,0.0
C/N=C(N)\C=C\N,1.3 ± 0.5
C/N=C(/N)CC=N,3.9 ± 0.5
CN/C(N)=C/C=N,4.7 ± 0.5
C=N/C(N)=C\CN,16.4 ± 0.5